Easiest reactions found, calculated (electronic energies, gas phase; products apart; closed-shell steps only; machine-learned potential)

{"reactant": "CN(CF)C(C)(N)CN", "reactions_ev": [{"product": "CC(=N)CN.CNCF", "reaction_energy": 0.5, "barrier": 2.56, "error": 0.03}, {"product": "CC(=N)N(C)CF.[CH2-][NH3+]", "reaction_energy": 3.25, "barrier": 3.14, "error": 0.03}, {"product": "C=C(CN)N(C)CF.N", "reaction_energy": 0.57, "barrier": 3.19, "error": 0.03, "type": "loss of ammonia"}, {"product": "C/C(N)=C/N.CNCF", "reaction_energy": 0.52, "barrier": 3.22, "error": 0.03}, {"product": "C/C(=C/N)N(C)CF.N", "reaction_energy": 0.47, "barrier": 3.36, "error": 0.03, "type": "loss of ammonia"}, {"product": "C.CN(CF)C(=N)CN", "reaction_energy": 0.21, "barrier": 3.62, "error": 0.03, "type": "loss of methane"}]}

{"reactant": "CCO/C(=C(\\C)OC)C(C)O", "reactions_ev": [{"product": "C=C.CO[C@H](C)C(=O)[C@H](C)O", "reaction_energy": 0.18, "barrier": 1.84, "error": 0.02, "type": "loss of ethylene"}, {"product": "C=C.CO[C@H](C)C(=O)[C@@H](C)O", "reaction_energy": 0.19, "barrier": 1.94, "error": 0.02, "type": "loss of ethylene"}, {"product": "CC[C@](C)(OC)C(=O)[C@H](C)O", "reaction_energy": -0.99, "barrier": 3.19, "error": 0.09, "type": "[1,3] shift of a group"}, {"product": "CCO/C(=C(\\C)O)C(C)OC", "reaction_energy": -0.22, "barrier": 3.3, "error": 0.02}, {"product": "CCO.COC(C)=C=C(C)O", "reaction_energy": 0.9, "barrier": 3.71, "error": 0.02, "type": "loss of ethanol"}, {"product": "C.CCO/C(C=O)=C(\\C)OC", "reaction_energy": 0.36, "barrier": 3.88, "error": 0.02, "type": "loss of methane"}]}

{"reactant": "CC(C)NC[SiH3]", "reactions_ev": [{"product": "CC(C)[NH2+]C[SiH2-]", "reaction_energy": 1.79, "barrier": 2.34, "error": 0.02, "type": "[1,3] hydrogen shift"}, {"product": "[CH2-][NH+]=C(C)C.[SiH4]", "reaction_energy": 2.27, "barrier": 2.5, "error": 0.02}, {"product": "C=CC.NC[SiH3]", "reaction_energy": 0.91, "barrier": 3.08, "error": 0.02, "type": "loss of propene"}, {"product": "CC1C[SiH2]CN1.[H][H]", "reaction_energy": 0.53, "barrier": 3.52, "error": 0.02, "type": "loss of hydrogen"}, {"product": "C.C/C=N\\C[SiH3]", "reaction_energy": 0.64, "barrier": 3.75, "error": 0.09, "type": "loss of methane"}, {"product": "CNC(C)C[SiH3]", "reaction_energy": -0.05, "barrier": 3.98, "error": 0.02}]}

{"reactant": "BCC(=O)C1(Cl)OC=C1F", "reactions_ev": [{"product": "O=C1C[BH2-][O+]=CC(F)=C1Cl", "reaction_energy": -1.68, "barrier": 0.84, "error": 0.03, "type": "[1,4] shift of a group"}, {"product": "BCC(=O)/C(Cl)=C(/F)C=O", "reaction_energy": -1.21, "barrier": 0.98, "error": 0.03, "type": "ring opening"}, {"product": "B/C=C(\\O)C1(Cl)OC=C1F", "reaction_energy": 0.12, "barrier": 2.22, "error": 0.03, "type": "[1,3] hydrogen shift"}]}

{"reactant": "CCC/C=C\\CCCC", "reactions_ev": [{"product": "C=CC.C=CCCCC", "reaction_energy": 1.05, "barrier": 2.63, "error": 0.02, "type": "loss of propene"}]}

{"reactant": "C[C@H]1P(ON)CC[C@@]1(C)N", "reactions_ev": [{"product": "C.CC1C(=N)CCP1ON", "reaction_energy": 0.59, "barrier": 3.82, "error": 0.09, "type": "loss of methane"}, {"product": "CCP(ON)/C(C)=C(/C)N", "reaction_energy": 0.56, "barrier": 4.29, "error": 0.03}]}

{"reactant": "C[C@H](ON)[C@H](F)CO", "reactions_ev": [{"product": "C/C(=C/CO)ON.F", "reaction_energy": 0.6, "barrier": 2.61, "error": 0.02, "type": "loss of hydrogen fluoride"}, {"product": "C=CC(F)CO.NO", "reaction_energy": 0.89, "barrier": 3.27, "error": 0.02}, {"product": "C=C(F)C(C)ON.O", "reaction_energy": 0.56, "barrier": 3.37, "error": 0.02, "type": "loss of water"}]}

{"reactant": "CC(C)C(/C=N/S)CO", "reactions_ev": [{"product": "C=O.CC(C)/C=C/NS", "reaction_energy": 1.09, "barrier": 1.67, "error": 0.03, "type": "loss of formaldehyde"}, {"product": "C=O.CC(C)/C=C\\NS", "reaction_energy": 1.1, "barrier": 1.69, "error": 0.03, "type": "loss of formaldehyde"}, {"product": "CC(C)C(/C=[NH+]/[S-])CO", "reaction_energy": 0.27, "barrier": 2.2, "error": 0.03, "type": "[1,2] hydrogen shift"}, {"product": "CC(C)[C@H]1CO[C@H]1NS", "reaction_energy": 0.51, "barrier": 2.6, "error": 0.03}, {"product": "CC(C)C(C#N)CO.S", "reaction_energy": -0.37, "barrier": 2.62, "error": 0.09, "type": "loss of hydrogen sulfide"}, {"product": "CC(C)/C(=C/NS)CO", "reaction_energy": 0.23, "barrier": 2.92, "error": 0.03, "type": "[1,3] hydrogen shift"}, {"product": "C=O.CC(C)C/C=N/S", "reaction_energy": 0.84, "barrier": 4.06, "error": 0.03, "type": "loss of formaldehyde"}]}

{"reactant": "C[C@@H]1C[C@@](CBr)(OC#CCl)C1", "reactions_ev": [{"product": "CC1C=C(CBr)C1.O=C=CCl", "reaction_energy": -0.4, "barrier": 1.4, "error": 0.03}, {"product": "CC1CC(=CBr)C1.O=C=CCl", "reaction_energy": -0.44, "barrier": 1.52, "error": 0.03}, {"product": "CC1CC(=CBr)C1.OC#CCl", "reaction_energy": 0.94, "barrier": 2.39, "error": 0.04}, {"product": "CC1C=C(CBr)C1.OC#CCl", "reaction_energy": 0.98, "barrier": 2.52, "error": 0.04}, {"product": "C[C@@H]1C[C@@](CBr)(C(Cl)=C=O)C1", "reaction_energy": -1.73, "barrier": 2.69, "error": 0.09, "type": "[1,3] shift of a group"}]}

{"reactant": "C[C@H](P)[C@H]1COCO1", "reactions_ev": [{"product": "C/C=C\\COCOP", "reaction_energy": 0.26, "barrier": 2.71, "error": 0.02}, {"product": "C=C(OCO)C(C)P", "reaction_energy": 0.19, "barrier": 3.64, "error": 0.03}, {"product": "CC(P)CCOC=O", "reaction_energy": -0.73, "barrier": 3.67, "error": 0.09}]}

{"reactant": "C#C/C=C(/F)O/C(O)=C\\C", "reactions_ev": [{"product": "C#CCC(=O)F.CC=C=O", "reaction_energy": -0.38, "barrier": 1.4, "error": 0.03}, {"product": "C#C/C=C(/F)OC(=O)CC", "reaction_energy": -1.05, "barrier": 2.33, "error": 0.03, "type": "[1,3] hydrogen shift"}, {"product": "C#CC[C@]1(F)O[C@]1(O)C=C", "reaction_energy": 0.07, "barrier": 2.4, "error": 0.03}]}

{"reactant": "CC1=C(CP)CCC1", "reactions_ev": [{"product": "C=C1CCCC1(C)P", "reaction_energy": 0.17, "barrier": 2.15, "error": 0.03, "type": "[1,3] shift of a group"}, {"product": "C=C1CCCC1=C.P", "reaction_energy": 1.19, "barrier": 2.54, "error": 0.09}, {"product": "C[C@H]1CCC[C@@]12CP2", "reaction_energy": 0.12, "barrier": 2.54, "error": 0.02}]}